Calculated reactions (gas phase, no zero-point energy; relative to separate molecules; closed-shell steps only; from a machine-learned potential)

C[NH:1][O:2][C@@H:3](CN)[C@@H:4](C)[SH:5]>>C[CH:4]=[S:5].C[NH2:1].NC[CH:3]=[O:2]
broken N1–O2, C3–C4, S5–H6; formed N1–H6
barrier 2.13 ± 0.09 eV

C[C@@H](S)[C@H](CN)[O:3][NH:2][CH3:1]>>C[C@@H](S)[C@H](CN)[OH:3].[CH2:1]=[NH:2]
broken C1–H4, N2–O3; formed O3–H4
barrier 2.50 ± 0.03 eV

CNO[C@@H:1](CN)[C@@H:2](C)[SH:3]>>CNO/[C:1](CN)=[CH:2]\C.[SH2:3]
broken C1–H4, C2–S3; formed S3–H4
barrier 2.92 ± 0.03 eV

CNO[C@H:1]([C@@H](C)S)[CH2:2][NH2:3]>>CNO[C:1](C(C)S)=[CH2:2].[NH3:3]
broken C1–H4, C2–N3; formed N3–H4
barrier 3.02 ± 0.03 eV

CNO[C@@H](CN)[C@@H:1]([CH3:2])[SH:3]>>CNOC(CN)[CH:1]=[CH2:2].[SH2:3]
broken C1–S3, C2–H4; formed S3–H4
barrier 3.17 ± 0.03 eV

CCCCO[PH2:1].NOC/[CH:2]=[CH:3]/S>>CCCCO[PH:1][CH:2](CON)[CH2:3]S
broken P1–H4; formed P1–C2, H4–C3
barrier 1.26 ± 0.04 eV

B[CH:1](/C(C)=N\[SH:3])[CH3:2]>>B/[CH:1]=C(\C)N=[S:3].[CH4:2]
broken C1–C2, S3–H4; formed C2–H4
barrier 3.17 ± 0.02 eV